Lowest calculated barriers found (electronic energies, gas phase; products apart; from a machine-learned potential)

reaction, reaction energy, barrier (kcal/mol)
O=C(Cc1ccc(Cl)cc1)CC(O)S>>C=C(O)Cc1ccc(Cl)cc1.O=CS  +20.5 ± 1.0  41.0 ± 1.0
O=C(Cc1ccc(Cl)cc1)CC(O)S>>O=CCC(=O)Cc1ccc(Cl)cc1.S  +14.6 ± 1.0  51.0 ± 1.0
O=C(Cc1ccc(Cl)cc1)CC(O)S>>O=C1C[C@@H](O)S[C@@H]2C=C(Cl)C=C[C@H]2C1  +20.2 ± 1.0  72.4 ± 2.2
O=C(Cc1ccc(Cl)cc1)CC(O)S>>O/C(=C\c1ccc(Cl)cc1)CC(O)S  +6.5 ± 1.0  73.7 ± 1.0
O=C(Cc1ccc(Cl)cc1)CC(O)S>>CC(=O)Cc1ccc(Cl)cc1.OC=S  +10.1 ± 1.0  80.0 ± 1.0
C#CC(O)CC(=O)CCCl>>C=C(CCCl)OC=C=CO  +19.7 ± 0.7  49.9 ± 0.7
C#CC(O)CC(=O)CCCl>>C#C/C=C/C(=O)CCCl.O  +8.3 ± 0.7  59.8 ± 0.7
C#CC(O)CC(=O)CCCl>>OC1(CCCl)CC=C=CO1  +19.3 ± 0.7  67.3 ± 0.7
C#CC(O)CC(=O)CCCl>>C#CC(O)/C=C(/O)CCCl  +12.8 ± 0.7  72.8 ± 0.7
C#CC(O)CC(=O)CCCl>>OC1=C=COC(CCCl)C1  +14.9 ± 0.7  73.9 ± 0.7
CC(=O)CC(O)CC#N>>C=C(C)O.N#CCC=O  +31.9 ± 0.6  41.3 ± 0.6
CC(=O)CC(O)CC#N>>C=C=N.CC(=O)CC=O  +45.9 ± 0.6  56.2 ± 0.6
CC(=O)CC(O)CC#N>>C/C(O)=C/C(O)CC#N  +10.5 ± 0.6  59.5 ± 0.7
CC(=O)CC(O)CC#N>>C[C@@]1(O)C[C@@H](O)C=C=N1  +54.2 ± 0.7  65.5 ± 0.6
CC(=O)CC(O)CC#N>>CC(=O)C/C=C/C#N.O  +17.4 ± 0.6  65.9 ± 0.6
CC(=O)CC(O)CC#N>>CC(=O)C/C=C\C#N.O  +16.0 ± 0.6  66.6 ± 0.6
CC(=O)CC(O)CC#N>>C=C=N.CC(=O)/C=C/O  +48.5 ± 0.6  68.0 ± 0.6
CC(=O)CC(O)CC#N>>C=C(O)CC(O)CC#N  +14.3 ± 0.6  72.9 ± 0.7
CC(=O)CC(O)CC#N>>CC#N.CC(=O)CC=O  +18.0 ± 0.6  85.8 ± 0.6
CC(=O)CC(O)CC#N>>CC(C)=O.N#CCC=O  +20.9 ± 0.6  95.0 ± 0.6
O=C(CCF)CC(O)CF>>C=C(O)CCF.O=CCF  +29.7 ± 0.7  42.2 ± 0.7
O=C(CCF)CC(O)CF>>O[C@@]1(CCF)C[C@H](CF)O1  +12.8 ± 0.7  55.1 ± 0.7
O=C(CCF)CC(O)CF>>C=CC(=O)CC(O)CF.F  +11.8 ± 0.7  59.3 ± 0.7
O=C(CCF)CC(O)CF>>O.O=C(/C=C/CF)CCF  +14.6 ± 0.7  62.0 ± 0.7
O=C(CCF)CC(O)CF>>C=C(O)CC(=O)CCF.F  +8.0 ± 0.7  65.9 ± 0.7
O=C(CCF)CC(O)CF>>O/C(=C\CF)CC(O)CF  +9.2 ± 0.7  68.9 ± 0.7
O=C(CCF)CC(O)CF>>O/C(=C\C(O)CF)CCF  +8.4 ± 0.7  70.9 ± 0.7
O=C(CCF)CC(O)CF>>CCF.O=C1CC(CF)O1  +12.8 ± 0.7  84.7 ± 0.7
O=C(CCF)CC(O)CF>>CC(=O)CCF.O=CCF  +18.4 ± 0.7  100.5 ± 0.7
O=C(CC(O)c1ccc(C(F)(F)F)cc1)C[N+](=O)[O-]>>O=C1C[C@@H](O)[C@]23C=CC(C(F)(F)F)=C[C@H]2ON(C1)O3  +31.6 ± 1.4  51.9 ± 1.3
N#CC(O)CC(=O)CC1CC1>>C=C(O)CC1CC1.N#CC=O  +34.0 ± 0.8  42.3 ± 0.8
N#CC(O)CC(=O)CC1CC1>>N#CC(O)C/C(O)=C/C1CC1  +10.2 ± 0.8  78.6 ± 0.8
N#CC(O)CC(=O)CC1CC1>>C1=CC1.C=C(O)CC(O)C#N  +62.1 ± 0.8  80.9 ± 0.8
N#CC(O)CC(=O)CC1CC1>>CC1CC1.N#CC1CC(=O)O1  +17.5 ± 0.8  88.0 ± 0.8
N#CC(O)CC(=O)CC1CC1>>N=C1[C@@H](C(=O)CC2CC2)[C@@H]1O  +40.0 ± 0.8  102.2 ± 0.8
COC(O)CC(=O)CCc1ccccc1>>CO.O=CCC(=O)CCc1ccccc1  +18.5 ± 0.6  50.8 ± 0.6
C=C(C)CC(=O)CC(O)C(F)(F)F>>C=C(C)CC(=C)O.O=CC(F)(F)F  +35.0 ± 0.9  42.4 ± 0.9
C=C(C)CC(=O)CC(O)C(F)(F)F>>C=C(C)C.O=C=CC(O)C(F)(F)F  +30.6 ± 0.9  62.2 ± 0.9
C=C(C)CC(=O)CC(O)C(F)(F)F>>C[C@@H]1CO[C@H](C(F)(F)F)CC(=O)C1  -2.4 ± 0.9  67.5 ± 0.9
C=C(C)CC(=O)CC(O)C(F)(F)F>>C=C(C)/C=C(\O)CC(O)C(F)(F)F  +7.2 ± 0.9  73.0 ± 0.9
C=C(C)CC(=O)CC(O)C(F)(F)F>>C=C1CO[C@@H](C[C@@H](O)C(F)(F)F)C1  +7.2 ± 0.9  81.8 ± 0.9
C=C(C)CC(=O)CC(O)C(F)(F)F>>C=C1CO[C@@H](C[C@H](O)C(F)(F)F)C1  +7.3 ± 0.9  82.1 ± 0.9
C=C(C)CC(=O)CC(O)C(F)(F)F>>C=C(C)CC(C)=O.O=CC(F)(F)F  +24.2 ± 0.9  103.6 ± 0.9